Addition, calculated barrier and reaction energy (electronic energies, gas phase; relative to separate molecules; ±0.8 kcal/mol)

barrier, reaction energy in kcal/mol
- C#CCOC#C.O=C1CC=C1Br → C#COC=C=CC1(O)CC=C1Br: 32.2, -13.2
- CC(S)N(C)P.O=C=C1NS1 → C[C@@H](S)N(C)P[C@]1(C=O)NS1: 17.4, -52.9
- C/C(O)=C\P.C=C1CCPC1 → C[C@@]1([C@](C)(O)C=P)CCPC1: 30.9, -17.0
- C=C=C(C)N=C.NCC1CC1 → C=C(/C(C)=N\C)[C@@H]1C[C@H]1CN: 54.1, -40.0
- C=C=C(N)NO.CC1NSC1=O → C=C(/C(N)=N\O)[C@@]1(O)SN[C@@H]1C: 14.3, -34.3
- C/C=C1\CCN1.OC/C(O)=C\S → CC[C@@]1([C@](O)(C=S)CO)CCN1: 14.0, -20.2
- C#CCSCO.OCCCF → OCSC/C=C/OCCCF: 52.1, -31.5
- C=C=C(C)N=C.NCC1CC1 → C=C/C(C)=N\CC(N)C1CC1: 31.7, -40.5
- C#CCC(C)S.C=C(Cl)CC=N → C=C(Cl)C[C@@H](N)C=C=C[C@@H](C)S: 32.3, -21.7
- BrC1=C[C@@H]2O[C@H]12.C=C(CC)CF → C/C=C(/CF)C[C@@]1(Br)C[C@@H]2O[C@@H]21: 23.4, -45.8